Computed reactions and their energies (gas phase, no zero-point energy; reactants and products apart; machine-learned potential, ±0.5 kcal/mol)

C[C@@H]([SiH3])[C@@:1](C)([OH:2])[Br:3] → CC([SiH3])[C:1](C)=[O:2].[BrH:3] (loss of hydrogen bromide): broken C1–Br3, O2–H4; formed Br3–H4; reaction energy 7.3 kcal/mol

C[C@@H:1]([SiH3])[C@@:2](C)(O)[Br:3] → C/[C:1]([SiH3])=[C:2](/C)O.[BrH:3] (loss of hydrogen bromide): broken C1–H4, C2–Br3; formed Br3–H4; reaction energy 16.5 kcal/mol

C[C@@H]([SiH3])[C@@:1](Br)([CH3:2])[OH:3] → CC([SiH3])[C:1](Br)=[CH2:2].[OH2:3] (loss of water): broken C1–O3, C2–H4; formed O3–H4; reaction energy 18.0 kcal/mol

C1C[CH:4]=[C:3]=NN1.ClC/[CH:2]=N\C#[N:1] → ClC[C@H:2]1N=C=[N:1][C:3]2=NNCC[C@@H:4]12 ([4+2] cycloaddition): formed N1–C3, C2–C4; reaction energy -45.6 kcal/mol